Loss of ethane, calculated (electronic energies, gas phase; products apart; closed-shell steps only; machine-learned potential, ±0.02 eV)

(reaction energy; eV)
CCC(C)/C(C)=C\P | C/C=C(\C)C=P.CC | +0.77
CCC(C)(O)F | CC.CC(=O)F | +0.26
CC#CC(O)(CC)C(C)C | CC.CC#CC(=O)C(C)C | +0.42
C=C(C=N)C(C)(O)CC | C=C(C=N)C(C)=O.CC | +0.55
CCC(=N)CC[SiH3] | CC.N#CCC[SiH3] | +0.26
CCC(=N)C1CC1 | CC.N#CC1CC1 | +0.30